Computed reactions, easiest found (gas phase, electronic energies; reactants and products apart; closed-shell steps only; from a machine-learned potential)

C=C(C=O)C(=C)CN
- C=C1CNC(O)C1=C: Ea = 36.1 ± 0.6 kcal/mol, ΔE -4.3 ± 0.6 kcal/mol
- NCC1=C(C=O)CC1: Ea = 42.3 ± 0.6 kcal/mol, ΔE 7.2 ± 0.6 kcal/mol

CC1(F)C=CCNC1=S
- CC1(F)C=CCN=C1S: Ea = 34.5 ± 0.6 kcal/mol, ΔE 7.0 ± 0.6 kcal/mol
- CC1(F)C=C[CH-][NH+]=C1S: Ea = 64.3 ± 0.7 kcal/mol, ΔE 18.2 ± 0.6 kcal/mol
- C=C/C=C(\C)F.N=C=S: Ea = 67.3 ± 0.6 kcal/mol, ΔE 25.5 ± 0.7 kcal/mol
- C.Fc1ccc[nH]c1=S: Ea = 69.8 ± 0.6 kcal/mol, ΔE 0.3 ± 0.6 kcal/mol
- CC(F)(C=S)/C=C\C=N: Ea = 79.7 ± 0.6 kcal/mol, ΔE 28.5 ± 0.6 kcal/mol
- C/C(F)=C\CCN=C=S: Ea = 88.3 ± 0.6 kcal/mol, ΔE 6.9 ± 0.6 kcal/mol

C#CC#CC/N=C(\Cl)C=C=C
- C=C=CC1(Cl)C=C=C=C2CN21: Ea = 70.3 ± 0.8 kcal/mol, ΔE 63.0 ± 0.8 kcal/mol

CC#C/C=C/C#N.[CH2-][S+](C)C
- C/C(=[C-]/C=C/C#N)C[S+](C)C: Ea = 12.8 ± 0.8 kcal/mol, ΔE -9.4 ± 0.8 kcal/mol
- [CH2-][S+](C)CC(C#CC)C=C=N: Ea = 81.0 ± 0.8 kcal/mol, ΔE 5.6 ± 0.8 kcal/mol

C[NH+]1[BH-]2CCC(C)(N)C21
- C.C[NH+]1[BH-]2CCC(=N)C21: Ea = 83.7 ± 2.1 kcal/mol, ΔE 13.1 ± 0.6 kcal/mol

C=NCN(N)C#CCC
- C=NCC(=C=NN)CC: Ea = 22.8 ± 0.7 kcal/mol, ΔE -17.3 ± 0.6 kcal/mol
- CC=C=C1CNCN1N: Ea = 79.2 ± 0.6 kcal/mol, ΔE -20.7 ± 0.6 kcal/mol

N#CC1=CC(=C=C=O)O1
- N#CC(=O)C=C=C=C=O: Ea = 7.1 ± 0.6 kcal/mol, ΔE -20.6 ± 0.6 kcal/mol

CC[C@H](O)C[C@H](O)C=O
- CC[C@H]1C[C@H](O)[C@H](O)O1: Ea = 36.2 ± 0.4 kcal/mol, ΔE -5.3 ± 0.4 kcal/mol
- C=C(O)CC.O/C=C\O: Ea = 64.6 ± 0.4 kcal/mol, ΔE 30.4 ± 0.4 kcal/mol
- CCC(O)CC=O.[C-]#[O+].[H][H]: Ea = 66.9 ± 0.4 kcal/mol, ΔE 27.3 ± 0.4 kcal/mol
- CCC(O)C/C(O)=C\O: Ea = 76.6 ± 0.4 kcal/mol, ΔE 8.7 ± 0.4 kcal/mol
- C=O.CCC(O)/C=C\O: Ea = 77.2 ± 0.4 kcal/mol, ΔE 29.7 ± 0.4 kcal/mol
- CCC(O)/C=C\C=O.O: Ea = 78.7 ± 0.4 kcal/mol, ΔE 17.6 ± 0.4 kcal/mol
- CC(O)C=O.CCC=O: Ea = 93.9 ± 0.4 kcal/mol, ΔE 15.2 ± 0.4 kcal/mol
- CC.O=CCC(O)C=O: Ea = 97.5 ± 0.4 kcal/mol, ΔE 16.1 ± 0.4 kcal/mol
- C=O.CCC(O)CC=O: Ea = 107.0 ± 0.4 kcal/mol, ΔE 22.1 ± 0.4 kcal/mol